Computed activation energies (electronic energies, gas phase; relative to separate molecules; from a machine-learned potential)

From FC1(Br)[C-]2[S+]3NC231.O=C(F)C1NO1

| product | barrier (kcal/mol) |
|---|---|
| O=C(F)[C@H]1N[C@@]23SN[C@]2(O1)[C@]3(F)Br | 38.5 ± 2.2 |


From CB1SC1C=O.COP(C)C=O

| product | barrier (kcal/mol) |
|---|---|
| COP(C)C(O)O/C=C1/SB1C | 34.6 ± 0.8 |
| COP(C)[C@H](O)C(=O)[C@@H]1SB1C | 74.1 ± 0.9 |


From CN1[SiH2]CSC2=C1C2

| product | barrier (kcal/mol) |
|---|---|
| C[N+]1=[SiH]CSC2C[C-]21 | 48.1 ± 0.6 |
| CN1[SiH-]C[S+]=C2CC21 | 71.8 ± 2.1 |
| CN1[Si@H](C)[C@@]12CC2=S | 73.0 ± 0.6 |